Isomers, calculated energies in eV (electronic energies, gas phase; best shapes found; ±0.02 eV)

CC(=S)C(C)=C=O  0.00
CC(=O)C(C)=C=S  0.05
C=C(C=S)C(C)=O  0.24
C=C(O)C(C)=C=S  0.70
C/C(C=S)=C1/CO1  1.47
C/C(O)=C1/CC1=S  1.47

O=c1[nH][nH]cc1O  0.00
O=C1CNN=C1O  0.34
O=C1CNNC1=O  0.35
C=NNC(=O)C=O  0.61
N=[NH+]/C=C(/[O-])C=O  1.47
O=C1NN2CC12O  1.77